Computed activation energies (electronic energies, gas phase; relative to separate molecules; from a machine-learned potential, ±0.7 kcal/mol)

product, barrier (kcal/mol)

# N.NC(=O)C[SiH3]
CC(N)=O.N[SiH3]	38
NC(N)(O)C[SiH3]	46

* * *

# CCCC(N)=O.Nc1ccccc1
CCC[C@](N)(O)[C@@H]1C=CC=CC1=N	40
NC(=O)CCCC1C=CCC=C1N	84